Calculated reaction path (gas phase, electronic energies; ±2 kJ/mol)

C[Si](C)(C)CCN → C=C.C[Si](C)(C)N (loss of ethylene)

Start (Å)
C 0.48 0.84 -1.90
C 0.12 1.25 -0.48
N -0.52 -0.11 -2.41
Si -0.05 -0.17 0.74
C -1.75 -0.94 0.68
C 0.22 0.53 2.46
C 1.25 -1.47 0.39
H 0.59 1.72 -2.54
H 1.44 0.32 -1.90
H 0.90 1.93 -0.11
H -0.80 1.84 -0.49
H -0.28 -0.41 -3.35
H -1.42 0.35 -2.48
H -1.93 -1.39 -0.30
H -1.86 -1.71 1.44
H -2.53 -0.19 0.85
H 1.18 1.03 2.54
H -0.56 1.24 2.72
H 0.19 -0.27 3.21
H 2.25 -1.05 0.43
H 1.19 -2.27 1.13
H 1.09 -1.90 -0.60

Saddle point (Å), 219 kJ/mol above the start
C 0.84 1.29 -1.60
C 1.10 1.69 -0.27
N -0.64 0.28 -1.41
Si -0.26 -0.33 0.30
C -1.60 -1.69 0.29
C -0.70 0.57 1.88
C 1.31 -1.35 0.24
H 0.45 1.99 -2.33
H 1.51 0.57 -2.06
H 2.03 1.38 0.19
H 0.71 2.65 0.05
H -0.96 -0.43 -2.07
H -1.36 1.00 -1.39
H -1.52 -2.37 -0.56
H -1.52 -2.29 1.20
H -2.61 -1.27 0.28
H 0.16 1.08 2.31
H -1.46 1.33 1.68
H -1.12 -0.12 2.62
H 2.23 -0.78 0.32
H 1.27 -2.07 1.05
H 1.33 -1.92 -0.69

Product (Å), 6 kJ/mol from the start
C 1.87 2.19 -0.83
C 2.41 2.78 0.24
N -1.04 -0.08 -1.52
Si -0.86 -0.90 -0.01
C -2.15 -2.22 0.29
C -0.98 0.39 1.33
C 0.82 -1.71 -0.04
H 1.06 2.64 -1.38
H 2.22 1.22 -1.17
H 3.21 2.32 0.80
H 2.05 3.74 0.59
H -0.87 -0.59 -2.38
H -1.81 0.55 -1.65
H -2.12 -2.99 -0.48
H -2.00 -2.71 1.26
H -3.16 -1.79 0.29
H -0.21 1.15 1.19
H -1.95 0.88 1.32
H -0.85 -0.06 2.31
H 1.61 -0.95 -0.09
H 0.99 -2.30 0.86
H 0.93 -2.37 -0.90

Changing bonds at start, saddle and product (Å; atoms numbered as listed): C1–N3 1.46, 1.80, 3.76; C2–Si4 1.89, 2.50, 4.93; N3–Si4 3.19, 1.85, 1.73